Computed reactions, easiest found (electronic energies, gas phase; reactants and products apart)

C=C(OC)SN(C)[SiH3]
  C=N[SiH3].COC(C)=S   barrier 41 ± 1 kcal/mol, ΔE = 0 ± 1 kcal/mol
  CN=[SiH2].COC(C)=S   barrier 47 ± 1 kcal/mol, ΔE = +19 ± 1 kcal/mol
  C=C(OC)S[SiH2]NC   barrier 74 ± 1 kcal/mol, ΔE = -33 ± 1 kcal/mol
  C#CSN(C)[SiH3].CO   barrier 81 ± 1 kcal/mol, ΔE = +35 ± 1 kcal/mol

C#COC(=C)SC
  C#CSC.C=C=O   barrier 40 ± 1 kcal/mol, ΔE = -4 ± 1 kcal/mol

CC(C)/C=N\N.OC/C(F)=N\S
  CC(C)[C@H](NN)[C@@](F)(CO)N=S   barrier 28 ± 1 kcal/mol, ΔE = +4 ± 2 kcal/mol

CCC(N)N(C)C
  CCC=N.CNC   barrier 53 ± 1 kcal/mol, ΔE = +17 ± 1 kcal/mol
  C/C=C/N.CNC   barrier 69 ± 1 kcal/mol, ΔE = +19 ± 1 kcal/mol
  C/C=C\N.CNC   barrier 71 ± 1 kcal/mol, ΔE = +18 ± 1 kcal/mol
  C=CN.CN(C)C   barrier 104 ± 1 kcal/mol, ΔE = +23 ± 1 kcal/mol